Lowest calculated barriers found (electronic energies, gas phase; products apart; from a machine-learned potential)

# COC(N)/C(C)=C(/Br)CS

| product | barrier (kJ/mol) | reaction energy (kJ/mol) |
|---|---|---|
| C/C(=C\N)C(Br)CS.C=O | 197 ± 3 | +30 ± 3 |
| CO/C=C(C)/C(Br)=C\S.N | 212 ± 3 | +65 ± 3 |
| CO[C@@H](N)[C@H](C)[C@]1(Br)CS1 | 248 ± 9 | -2 ± 3 |
| Br.COC(N)C(C)=C=CS | 267 ± 3 | +127 ± 3 |
| C=C(Br)C(=C)C(N)OC.S | 295 ± 3 | +91 ± 3 |